Calculated reactions (electronic energies, gas phase; closed-shell steps only; from a machine-learned potential)

{"reactant": "NC(C=O)CC(F)(F)F", "reactions_ev": [{"product": "N.O=C/C=C/C(F)(F)F", "barrier": 2.51, "error": 0.03, "type": "loss of ammonia"}, {"product": "N=CCC(F)(F)F.[C-]#[O+].[H][H]", "barrier": 3.16, "error": 0.03}, {"product": "N/C(=C/O)CC(F)(F)F", "barrier": 3.18, "error": 0.03, "type": "[1,3] hydrogen shift"}, {"product": "N[C@@H]1CC(F)(F)O[C@@H]1F", "barrier": 3.41, "error": 0.03}, {"product": "F.NC1CC(F)(F)C1=O", "barrier": 4.25, "error": 0.09, "type": "loss of hydrogen fluoride"}, {"product": "CC(F)(F)F.N=CC=O", "barrier": 4.74, "error": 0.03}]}


{"reactant": "NC(=O)/N=[S+]/C/C(N)=C(/O)[S-]", "reactions_ev": [{"product": "NC(=O)N1SCC(N)=C(O)S1", "barrier": 0.17, "error": 0.03, "type": "ring closure (ring of 6)"}]}


{"reactant": "C=C(CCl)P1CC1=O", "reactions_ev": [{"product": "O=C1CCC(CCl)=P1", "barrier": 1.2, "error": 0.03, "type": "[1,3] shift of a group"}, {"product": "O=C1CP=C(CCl)C1", "barrier": 1.42, "error": 0.03, "type": "[1,3] shift of a group"}, {"product": "C=C1OCC(CCl)=P1", "barrier": 1.49, "error": 0.02, "type": "[3,3] sigmatropic shift"}, {"product": "C/C(CCl)=P\\C=C=O", "barrier": 1.66, "error": 0.02}, {"product": "C=C(CCl)PC=C=O", "barrier": 1.88, "error": 0.02}]}


{"reactant": "Cc1ccc([C@@H]2C[C@@H]2P(C)C)cc1", "reactions_ev": [{"product": "C=C(Cc1ccc(C)cc1)P(C)C", "barrier": 2.98, "error": 0.1}]}


{"reactant": "COC1(C=S)C=C(C)[SiH2]C1", "reactions_ev": [{"product": "C=C1[SiH2]C[C@]2(OC)[C@H](S)[C@H]12", "barrier": 1.6, "error": 0.03}, {"product": "C=O.CC1=C/C(=C\\S)C[SiH2]1", "barrier": 1.63, "error": 0.03, "type": "loss of formaldehyde"}, {"product": "C=C(C=S)/C=C(/C)[SiH2]OC", "barrier": 1.75, "error": 0.03}, {"product": "C=O.CC1C=C(C=S)C[SiH2]1", "barrier": 2.01, "error": 0.03, "type": "loss of formaldehyde"}, {"product": "C=C1[SiH2]C[C@@]2(OC)[C@H](S)[C@@H]12", "barrier": 2.37, "error": 0.03}, {"product": "CO[C@@]12C=C(C)[Si@@H](C1)SC2", "barrier": 2.72, "error": 0.03}, {"product": "CC1=[SiH]CC(C=S)=C1.CO", "barrier": 2.82, "error": 0.03, "type": "loss of methanol"}]}


{"reactant": "BSC[C@@]1(O)C(=S)[C@@H]1C", "reactions_ev": [{"product": "BSCC(=O)/C(S)=C/C", "barrier": 0.27, "error": 0.03}, {"product": "BSCC1(O)S/C1=C/C", "barrier": 0.9, "error": 0.03, "type": "[1,3] shift of a group"}, {"product": "BSCC(O)(C=C)C=S", "barrier": 2.23, "error": 0.03}]}


{"reactant": "NC(Cl)CC1CC1", "reactions_ev": [{"product": "Cl.N=CCC1CC1", "barrier": 1.11, "error": 0.02, "type": "loss of hydrogen chloride"}, {"product": "Cl.N/C=C\\C1CC1", "barrier": 1.22, "error": 0.02, "type": "loss of hydrogen chloride"}, {"product": "C=CCCC(N)Cl", "barrier": 3.24, "error": 0.09}, {"product": "Cl.N/C=C/C1CC1", "barrier": 3.3, "error": 0.02, "type": "loss of hydrogen chloride"}, {"product": "CC/C=C/C(N)Cl", "barrier": 3.63, "error": 0.09}]}


{"reactant": "NCCN", "reactions_ev": [{"product": "C=CN.N", "barrier": 3.13, "error": 0.01, "type": "loss of ammonia"}, {"product": "C1CN1.N", "barrier": 3.94, "error": 0.09, "type": "loss of ammonia"}, {"product": "N=CCN.[H][H]", "barrier": 4.21, "error": 0.01, "type": "loss of hydrogen"}, {"product": "CC(N)N", "barrier": 4.56, "error": 0.02}, {"product": "C=N.CN", "barrier": 4.61, "error": 0.01, "type": "loss of methylamine"}]}